Lowest calculated barriers found (electronic energies, gas phase; reactants and products apart; machine-learned potential)

Reactant: N/N=C1/CC(CO)CN1
Product: NN[C@]12C[C@H](CN1)CO2
Reaction energy: 9.8 ± 0.6 kcal/mol
Barrier: 45.5 ± 0.6 kcal/mol

Reactant: N/N=C1/CC(CO)CN1
Product: NCC1CO/C(=N\N)C1
Reaction energy: 3.6 ± 0.6 kcal/mol
Barrier: 52.7 ± 0.6 kcal/mol

Reactant: N/N=C1/CC(CO)CN1
Product: C=O.N/N=C1/CCCN1
Reaction energy: 19.7 ± 0.6 kcal/mol
Barrier: 95.1 ± 0.6 kcal/mol


Reactant: N=C=C(O)CS
Product: N=CC1(O)CS1
Reaction energy: -18.7 ± 0.4 kcal/mol
Barrier: 30.6 ± 0.4 kcal/mol

Reactant: N=C=C(O)CS
Product: [NH2+]=C=C(O)C[S-]
Reaction energy: 30.3 ± 0.4 kcal/mol
Barrier: 33.7 ± 0.5 kcal/mol

Reactant: N=C=C(O)CS
Product: C=C(O)C#N.S
Reaction energy: -10.0 ± 0.4 kcal/mol
Barrier: 43.6 ± 0.5 kcal/mol

Reactant: N=C=C(O)CS
Product: [NH+]#CC(O)C[S-]
Reaction energy: 35.4 ± 2.0 kcal/mol
Barrier: 46.4 ± 0.4 kcal/mol

Reactant: N=C=C(O)CS
Product: C=C(O)C(=N)S
Reaction energy: -23.5 ± 0.4 kcal/mol
Barrier: 46.6 ± 0.4 kcal/mol

Reactant: N=C=C(O)CS
Product: N=C1SCC1O
Reaction energy: -21.7 ± 0.4 kcal/mol
Barrier: 52.0 ± 0.5 kcal/mol

Reactant: N=C=C(O)CS
Product: OC1(CS)C=N1
Reaction energy: 5.5 ± 0.4 kcal/mol
Barrier: 64.1 ± 0.4 kcal/mol


Reactant: C=C(O)N=C=C=S
Product: C=C=O.N#CC=S
Reaction energy: -13.8 ± 2.1 kcal/mol
Barrier: 28.0 ± 2.1 kcal/mol

Reactant: C=C(O)N=C=C=S
Product: OC1=[N+]=C=C([S-])C1
Reaction energy: 15.5 ± 2.1 kcal/mol
Barrier: 32.6 ± 2.1 kcal/mol

Reactant: C=C(O)N=C=C=S
Product: C=C([O-])[NH+]=C=C=S
Reaction energy: 15.4 ± 2.1 kcal/mol
Barrier: 47.1 ± 2.1 kcal/mol


Reactant: CNC(C)(C)N(O)S
Product: CNC(C)(C)N=S.O
Reaction energy: -10.2 ± 2.1 kcal/mol
Barrier: 33.7 ± 0.6 kcal/mol

Reactant: CNC(C)(C)N(O)S
Product: CNC(C)(C)N=O.S
Reaction energy: 9.4 ± 0.6 kcal/mol
Barrier: 49.3 ± 2.1 kcal/mol

Reactant: CNC(C)(C)N(O)S
Product: C=C(C)N(O)S.CN
Reaction energy: 20.0 ± 0.6 kcal/mol
Barrier: 77.5 ± 0.6 kcal/mol


Reactant: Cc1nc(F)no1.OC1=NC1
Product: CC1(N2CC2=O)NC(F)=NO1
Reaction energy: -5.6 ± 0.8 kcal/mol
Barrier: 16.5 ± 0.8 kcal/mol

Reactant: Cc1nc(F)no1.OC1=NC1
Product: CC1(OC2=NC2)NC(F)=NO1
Reaction energy: 7.8 ± 0.8 kcal/mol
Barrier: 29.4 ± 0.8 kcal/mol

Reactant: Cc1nc(F)no1.OC1=NC1
Product: C=C1ON=C(F)N1C1(O)CN1
Reaction energy: 3.0 ± 0.8 kcal/mol
Barrier: 36.1 ± 0.8 kcal/mol


Reactant: C=C1NCP1.C=C=NC(N)S
Product: C/C(CC1=PCN1)=N\C(N)S
Reaction energy: -42.3 ± 0.8 kcal/mol
Barrier: 32.1 ± 0.8 kcal/mol

Reactant: C=C1NCP1.C=C=NC(N)S
Product: C=C1NCP1C(=C)NC(N)S
Reaction energy: -32.9 ± 0.8 kcal/mol
Barrier: 42.3 ± 0.8 kcal/mol


Reactant: C=NC(C)CO[SiH3]
Product: CC1CO[SiH2]N1C
Reaction energy: -32.1 ± 0.5 kcal/mol
Barrier: 42.7 ± 0.5 kcal/mol

Reactant: C=NC(C)CO[SiH3]
Product: C=CCO[SiH3].C=N
Reaction energy: 25.1 ± 0.5 kcal/mol
Barrier: 70.4 ± 0.5 kcal/mol

Reactant: C=NC(C)CO[SiH3]
Product: C=NC(=C)C.O[SiH3]
Reaction energy: 10.9 ± 0.5 kcal/mol
Barrier: 71.1 ± 0.5 kcal/mol

Reactant: C=NC(C)CO[SiH3]
Product: C=NC(C)C=O.[SiH4]
Reaction energy: 43.0 ± 0.5 kcal/mol
Barrier: 77.7 ± 0.5 kcal/mol


Reactant: C=C(O)SB(C)/C(F)=C\C
Product: CCC1(F)CC(=O)SB1C
Reaction energy: -36.2 ± 0.7 kcal/mol
Barrier: 39.2 ± 0.7 kcal/mol

Reactant: C=C(O)SB(C)/C(F)=C\C
Product: C[B-]1=C(F)C(C)CC(O)=[S+]1
Reaction energy: 14.4 ± 0.7 kcal/mol
Barrier: 41.3 ± 0.7 kcal/mol

Reactant: C=C(O)SB(C)/C(F)=C\C
Product: C/C=C(/F)B(C)S.C=C=O
Reaction energy: 10.1 ± 0.7 kcal/mol
Barrier: 54.9 ± 0.7 kcal/mol


Reactant: C[C@]12S[C@@]1(C=O)O[C@H]2O
Product: CC(S)(C=O)C(=O)C=O
Reaction energy: -16.4 ± 0.6 kcal/mol
Barrier: 14.4 ± 0.6 kcal/mol

Reactant: C[C@]12S[C@@]1(C=O)O[C@H]2O
Product: C=C1S/C(=C\O)OC1O
Reaction energy: -6.0 ± 0.6 kcal/mol
Barrier: 44.1 ± 0.6 kcal/mol

Reactant: C[C@]12S[C@@]1(C=O)O[C@H]2O
Product: C[C@]1(C(=S)C=O)O[C@H]1O
Reaction energy: 0.8 ± 0.6 kcal/mol
Barrier: 49.4 ± 0.7 kcal/mol

Reactant: C[C@]12S[C@@]1(C=O)O[C@H]2O
Product: C=C1[C@H](O)O[C@@]1(S)C=O
Reaction energy: 4.9 ± 0.6 kcal/mol
Barrier: 62.1 ± 0.6 kcal/mol


Reactant: C=C1C(=O)N=NCC1O
Product: C=NNC(=O)C(=C)C=O
Reaction energy: -14.5 ± 0.6 kcal/mol
Barrier: 49.5 ± 0.7 kcal/mol

Reactant: C=C1C(=O)N=NCC1O
Product: C=C=C(O)/N=N\CC=O
Reaction energy: 41.6 ± 0.6 kcal/mol
Barrier: 54.7 ± 0.7 kcal/mol

Reactant: C=C1C(=O)N=NCC1O
Product: C[C@]12C(=O)N1N=C[C@@H]2O
Reaction energy: 11.7 ± 0.6 kcal/mol
Barrier: 69.3 ± 0.7 kcal/mol

Reactant: C=C1C(=O)N=NCC1O
Product: C[C@]12O[C@H]1CN=NC2=O
Reaction energy: 6.7 ± 0.7 kcal/mol
Barrier: 72.0 ± 0.6 kcal/mol

Reactant: C=C1C(=O)N=NCC1O
Product: C=C1C(O)=NN=CC1O
Reaction energy: -8.3 ± 0.6 kcal/mol
Barrier: 76.6 ± 0.7 kcal/mol

Reactant: C=C1C(=O)N=NCC1O
Product: C=C(C=O)C(=O)/N=N\C
Reaction energy: 8.4 ± 0.6 kcal/mol
Barrier: 89.7 ± 0.6 kcal/mol

Reactant: C=C1C(=O)N=NCC1O
Product: C=CC(=O)/N=N\CC=O
Reaction energy: 11.2 ± 0.7 kcal/mol
Barrier: 90.6 ± 0.7 kcal/mol


Reactant: CSCC(N)Br.NC1=C(F)[SiH2]1
Product: CSCC=N.N/C(=C\F)[SiH2]Br
Reaction energy: -49.5 ± 0.8 kcal/mol
Barrier: 10.6 ± 0.8 kcal/mol

Reactant: CSCC(N)Br.NC1=C(F)[SiH2]1
Product: CS[SiH2]/C(N)=C(/F)CC(N)Br
Reaction energy: -64.9 ± 0.8 kcal/mol
Barrier: 53.1 ± 0.8 kcal/mol


Reactant: C=NCC#COCNC
Product: C=NC.C=NCC=C=O
Reaction energy: -13.2 ± 0.6 kcal/mol
Barrier: 15.9 ± 0.6 kcal/mol

Reactant: C=NCC#COCNC
Product: C=NCC(=C=O)CNC
Reaction energy: -32.8 ± 0.6 kcal/mol
Barrier: 31.4 ± 0.6 kcal/mol

Reactant: C=NCC#COCNC
Product: CNCOC1=CC=NC1
Reaction energy: -48.0 ± 0.6 kcal/mol
Barrier: 64.3 ± 0.6 kcal/mol

Reactant: C=NCC#COCNC
Product: C=N.C=NCC(C)=C=O
Reaction energy: -17.2 ± 0.6 kcal/mol
Barrier: 68.9 ± 0.6 kcal/mol